Dissociation: 5 computed examples (gas phase, no zero-point energy; machine-learned potential)

(barrier; eV)
- C=CC(SC)SC#N → C=C/C=[S+]/C.N#C[S-]: 1.35 ± 0.02
- C/C=C(/C)OCSC=N → C/C=C(/C)[O-].C=[S+]C=N: 2.28 ± 0.09
- COC(C)(N)Br → COC(C)=[NH2+].[Br-]: 0.42 ± 0.02
- C=CC(NC(C)=O)SC#N → C=C/C=[NH+]/C(C)=O.N#C[S-]: 1.35 ± 0.03
- O=S([O-])OO → O=S(=O)=O.[OH-]: 0.41 ± 0.02